Computed reactions and barriers (gas phase, electronic energies; relative to separate molecules; ±0.7 kcal/mol)

CC/[CH:1]=[CH:2]/N(C)C.C[BH:3]C → CC[CH:1]([CH2:2]N(C)C)[B:3](C)C (addition): broken B3-H4; formed C1-B3, C2-H4; barrier 0.2 kcal/mol; energy change -28.0 kcal/mol

CC/[CH:1]=[CH:2]/N(C)C.C[BH:3]C → CC[CH2:1][CH:2](N(C)C)[B:3](C)C (addition): broken B3-H4; formed C1-H4, C2-B3; barrier 9.6 kcal/mol; energy change -25.1 kcal/mol